[R]CC(CCl)C(=O)O (loss of carbon dioxide): computed barriers for 5 substituents R (electronic energies, gas phase; products apart; closed-shell steps only; lowest routes found; machine-learned potential, ±0.03 eV)

R = cyclopropyl: O=C(O)C(CCl)CC1CC1 → ClCCCC1CC1.O=C=O

barrier, reaction energy (eV)
- carboxy  3.04  -0.26
- allyl  3.21  -0.25
- cyclopropyl  3.27  -0.20
- H  3.38  -0.22
- vinyl  3.51  -0.25